Calculated reactions, lowest barriers found (gas phase, electronic energies; reactants and products apart; machine-learned potential)

NC1CNC(=S)C1

| product | barrier (kcal/mol) | reaction energy (kcal/mol) |
|---|---|---|
| NC1CN=C(S)C1 | 40.9 ± 0.5 | 10.6 ± 0.5 |
| N.S=C1C=CCN1 | 59.1 ± 0.5 | 11.9 ± 0.5 |
| NC1C=C(S)NC1 | 65.8 ± 0.5 | 19.5 ± 0.5 |
| N.S=C1CC=CN1 | 65.9 ± 0.5 | 13.7 ± 0.5 |
| C=C(S)NCC=N | 66.4 ± 0.5 | 31.8 ± 0.5 |
| S[C@]12C[C@H](CN1)N2 | 75.6 ± 0.5 | 38.4 ± 0.5 |
| NC1C=C([S-])[NH2+]C1 | 82.3 ± 0.5 | 31.5 ± 0.5 |
| CNC(=S)CC=N | 102.2 ± 0.5 | 15.6 ± 0.5 |

---

C#CC(F)(C#N)CCC=O

| product | barrier (kcal/mol) | reaction energy (kcal/mol) |
|---|---|---|
| C=C=C(F)C#N.C=CC=O | 54.8 ± 0.7 | 22.7 ± 0.7 |
| C#C/C(C#N)=C\CC=O.F | 64.9 ± 0.7 | 3.6 ± 0.7 |
| C=C1C(=O)CCC1(F)C#N | 74.3 ± 0.7 | -41.4 ± 0.7 |
| C#CC1(F)CC=COC1=N | 79.4 ± 0.8 | 0.7 ± 0.7 |

---

C[C@H](S)[C@@]1(C)C=C[C@]1(C)Cl

| product | barrier (kcal/mol) | reaction energy (kcal/mol) |
|---|---|---|
| C/C(Cl)=C\C=C(/C)C(C)S | 33.5 ± 0.7 | -11.8 ± 0.7 |
| C=C1C=C[C@]1(C)[C@H](C)S.Cl | 50.0 ± 0.7 | 18.4 ± 0.7 |
| C[C@@H]1S[C@H]2C[C@](C)(Cl)[C@@]12C | 52.3 ± 2.1 | -8.5 ± 0.7 |
| C[C@@H]1S[C@@H]2C[C@@]1(C)[C@@]2(C)Cl | 53.0 ± 2.1 | -18.9 ± 0.7 |

---

CC(=S)C1C=C1CCl

| product | barrier (kcal/mol) | reaction energy (kcal/mol) |
|---|---|---|
| C/C(S)=C\C=C=CCl | 40.0 ± 0.6 | -13.8 ± 0.6 |
| C/C(S)=C1C=C\1CCl | 66.2 ± 0.6 | 10.0 ± 0.6 |
| C[C@H]1S[C@@H]2/C(=C/Cl)[C@H]12 | 70.3 ± 2.1 | -5.2 ± 0.6 |

---

COC(=S)CO.N=c1ccos1

| product | barrier (kcal/mol) | reaction energy (kcal/mol) |
|---|---|---|
| CO/C(=C\O)SC1CC(=N)SO1 | 43.3 ± 0.8 | -1.8 ± 0.8 |
| COC(=S)COC1CC(=N)SO1 | 51.8 ± 0.8 | -10.6 ± 0.8 |

---

C#CC(C)(C)C.CBC=C(O)O

| product | barrier (kcal/mol) | reaction energy (kcal/mol) |
|---|---|---|
| C=C(C(BC)C(=O)O)C(C)(C)C | 27.9 ± 0.8 | -46.2 ± 0.8 |

---

N#COC1(Cl)CCC1

| product | barrier (kcal/mol) | reaction energy (kcal/mol) |
|---|---|---|
| ClC1=CCC1.N=C=O | 36.1 ± 0.6 | -3.6 ± 0.6 |
| ClC1=CCC1.N#CO | 50.9 ± 0.6 | 21.1 ± 0.6 |
| Cl.N#COC1=CCC1 | 58.9 ± 0.6 | 23.0 ± 0.6 |
| N#CCl.O=C1CCC1 | 60.3 ± 0.6 | 7.2 ± 0.6 |

---

CCN(CC)C(=O)OC(=N)N

| product | barrier (kcal/mol) | reaction energy (kcal/mol) |
|---|---|---|
| CCN(CC)C(=O)O.N#CN | 25.4 ± 0.8 | 12.1 ± 0.8 |
| C=C.CC/N=C(/O)OC(=N)N | 66.6 ± 0.8 | 42.4 ± 0.8 |